[4+2] cycloaddition, calculated barrier and reaction energy (electronic energies, gas phase; relative to separate molecules; from a machine-learned potential, ±0.04 eV)

(barrier, reaction energy; eV)
- C#C/N=C(/C)F.NC1C=C1C=O → C[C@@]1(F)N=C=C[C@@H]2[C@@H](N)[C@@]21C=O: 0.44, -2.15
- C#C/N=C(/C)F.NC1C=C1C=O → C[C@@]1(F)N=C=C[C@@]2(C=O)[C@H](N)[C@H]21: 0.62, -2.21
- C#CC(=C)O.SC1=CC1Br → OC1=C=C[C@@H]2[C@H](Br)[C@]2(S)C1: 1.00, -1.80
- C=CNC(O)O.Cc1csc(Br)c1 → CC1=C[C@@]2(Br)C[C@@H](NC(O)O)[C@@H]1S2: 1.27, -0.49
- C/C=C1\NO1.C=NC(=C)OO → C[C@@H]1CN=C(OO)C[C@]12NO2: 1.43, -3.03
- C=CNCC#N.Fc1ncon1 → C=CNCC1=NC2N=C(F)N1O2: 1.68, 1.23